Calculated reactions and barriers (electronic energies, gas phase; reactants and products apart; from a machine-learned potential)

C(=[CH2:3])[OH:4].c1ccc([C:1]#[CH:2])cc1>>C([CH2:3][C:1](c1ccccc1)=[CH2:2])=[O:4]
broken O4-H5; formed C1-C3, C2-H5
barrier 114 ± 2 kJ/mol, ΔE = -184 ± 2 kJ/mol

C#Cc1c[cH:1]cc[cH:2]1.O[CH:4]=[CH2:3]>>C#CC1=C[C@@H:1]2C=C[C@H:2]1[C@@H:4](O)[CH2:3]2
formed C1-C3, C2-C4
barrier 162 ± 2 kJ/mol, ΔE = 8 ± 2 kJ/mol

C#Cc1cc[cH:2][cH:1]c1.C(=[CH2:3])[OH:4]>>C#CC1=C[CH:1]([CH2:3]C=[O:4])[CH2:2]C=C1
broken O4-H5; formed C1-C3, C2-H5
barrier 194 ± 2 kJ/mol, ΔE = 13 ± 2 kJ/mol

C#C[c:1]1cccc[cH:2]1.C(=[CH2:3])[OH:4]>>C#C[C@H:1]1C=CC=C[C@@H:2]1[CH2:3]C=[O:4]
broken O4-H5; formed C1-H5, C2-C3
barrier 202 ± 2 kJ/mol, ΔE = 26 ± 2 kJ/mol

C(c1cccc[cH:2]1)#[CH:1].C=C[OH:3]>>C=C[O:3][CH:1]=C=C1C=CC=C[CH2:2]1
broken O3-H4; formed C1-O3, C2-H4
barrier 287 ± 2 kJ/mol, ΔE = 81 ± 2 kJ/mol


CN1C(C)(NC=S)[S:2][CH2:1]1>>C[N+](C(C)(NC=S)[S-:2])=[CH2:1]
broken C1-S2
barrier 115 ± 3 kJ/mol, ΔE = 62 ± 3 kJ/mol

CN1C[S:1][C:2]1(C)NC=S>>CN(C[S-:1])/[C:2](C)=[NH+]/C=S
broken S1-C2
barrier 116 ± 3 kJ/mol, ΔE = 30 ± 3 kJ/mol

CN1CSC1(C)[NH:1]C=[S:2]>>CN1CSC1(C)/[N:1]=C/[SH:2]
broken N1-H3; formed S2-H3
barrier 158 ± 3 kJ/mol, ΔE = 37 ± 3 kJ/mol


CC(F)C[CH:1]=[O:2].CS[CH:3]1C=[CH:4]S1>>CS[C:3]1=C[C@@H:4]([O:2][CH2:1]C[C@@H](C)F)S1
broken C3-H5; formed C1-H5, O2-C4
barrier 214 ± 4 kJ/mol, ΔE = -36 ± 4 kJ/mol


NC[C:1]#[CH:2].[ClH:3]>>NC[C:1](=[CH2:2])[Cl:3]
broken Cl3-H4; formed C1-Cl3, C2-H4
barrier 154 ± 2 kJ/mol, ΔE = -136 ± 1 kJ/mol

C#[C:1][CH2:2][NH2:3].[ClH:4]>>C#[CH:1].[CH2:2]=[NH:3].[ClH:4]
broken C1-C2, N3-H5, Cl4-H6; formed C1-H6, H5-Cl4
barrier 155 ± 2 kJ/mol, ΔE = 104 ± 1 kJ/mol

NC[C:1]#[CH:2].[ClH:3]>>NC/[CH:1]=[CH:2]/[Cl:3]
broken Cl3-H4; formed C1-H4, C2-Cl3
barrier 192 ± 1 kJ/mol, ΔE = -124 ± 1 kJ/mol

C#[C:1][CH2:2]N.[ClH:3]>>C#[CH:1].N[CH2:2][Cl:3]
broken C1-C2, Cl3-H4; formed C1-H4, C2-Cl3
barrier 197 ± 2 kJ/mol, ΔE = 16 ± 1 kJ/mol

N[CH2:1][C:2]#[CH:3].[ClH:4]>>N/[CH:1]=[CH:2]\[CH2:3][Cl:4]
broken C1-H5, Cl4-H6; formed C2-H5, C3-Cl4, C3-H6
barrier 205 ± 1 kJ/mol, ΔE = -155 ± 2 kJ/mol

C#C[CH2:1][NH2:2].[ClH:3]>>C#C[CH2:1][Cl:3].[NH3:2]
broken C1-N2, Cl3-H4; formed C1-Cl3, N2-H4
barrier 228 ± 1 kJ/mol, ΔE = -3 ± 2 kJ/mol